Calculated reactions (gas phase, electronic energies; reactants and products apart; closed-shell steps only)

reactant: COCC(=O)[CH:1]([OH:2])[O:3]C(F)(F)F
product: COCC(=O)[CH:1]=[O:2].FC(F)(F)[OH:3]
bonds: broken C1–O3, O2–H4; formed O3–H4
reaction energy: 14 ± 1 kcal/mol
barrier: 47 ± 1 kcal/mol

reactant: COC[C:2](C(OC(F)(F)F)[OH:1])=[O:3]
product: COC[C@:2]1([OH:3])[C@@H](OC(F)(F)F)[O:1]1
bonds: broken O1–H4; formed O1–C2, O3–H4
reaction energy: 19 ± 1 kcal/mol
barrier: 48 ± 1 kcal/mol

reactant: COCC(=O)[CH:1](O)[O:2][C:3](F)(F)[F:4]
product: COCC(=O)[CH:1](O)[F:4].F[C:3](F)=[O:2]
bonds: broken C1–O2, C3–F4; formed C1–F4
reaction energy: 9 ± 1 kcal/mol
barrier: 52 ± 1 kcal/mol

reactant: OC(OC(F)(F)F)C(=[O:1])[CH2:2][O:3][CH3:4]
product: OC(OC(F)(F)F)C([OH:1])=[CH2:2].[O:3]=[CH2:4]
bonds: broken C2–O3, C4–H5; formed O1–H5
reaction energy: 18 ± 1 kcal/mol
barrier: 60 ± 1 kcal/mol

reactant: CO[CH2:2]C(C(O)OC(F)(F)F)=[O:1]
product: CO/[CH:2]=C(\C(O)OC(F)(F)F)[OH:1]
bonds: broken C2–H3; formed O1–H3
reaction energy: 10 ± 1 kcal/mol
barrier: 73 ± 1 kcal/mol

reactant: COCC([CH:1](O)OC(F)(F)F)=[O:2]
product: COC/C(=[C:1](\O)OC(F)(F)F)[OH:2]
bonds: broken C1–H3; formed O2–H3
reaction energy: 12 ± 1 kcal/mol
barrier: 79 ± 1 kcal/mol


reactant: C[O:4][C:3](=O)[CH:1](C(=O)CB(O)O)[OH:2]
product: C[OH:4].O=C(CB(O)O)[CH:1]=[O:2].[O+]#[C-:3]
bonds: broken C1–C3, O2–H5, C3–O4; formed O4–H5
reaction energy: 34 ± 1 kcal/mol
barrier: 58 ± 1 kcal/mol

reactant: COC(=O)C(C(=O)[CH2:2][B:3](O)O)[OH:1]
product: COC(=O)C(C(=O)[CH3:2])[O:1][B:3](O)O
bonds: broken O1–H4, C2–B3; formed O1–B3, C2–H4
reaction energy: -23 ± 1 kcal/mol
barrier: 59 ± 1 kcal/mol

reactant: COC(=O)[CH:1](O)[C:2](=O)[CH2:3]B(O)O
product: COC(=O)[CH2:1]O.O=[C:2]=[CH:3]B(O)O
bonds: broken C1–C2, C3–H4; formed C1–H4
reaction energy: 16 ± 1 kcal/mol
barrier: 72 ± 1 kcal/mol

reactant: COC(=O)[CH:1]([OH:2])[C:3](=O)CB(O)O
product: COC(=O)[CH:1]=[O:2].O=[CH:3]CB(O)O
bonds: broken C1–C3, O2–H4; formed C3–H4
reaction energy: 21 ± 1 kcal/mol
barrier: 103 ± 1 kcal/mol


reactant: C[S:3](=O)([CH:1](C(=O)CS)[OH:2])=[O:4]
product: C[S:3](=O)[OH:4].O=C(CS)[CH:1]=[O:2]
bonds: broken C1–S3, O2–H5; formed O4–H5
reaction energy: 25 ± 1 kcal/mol
barrier: 32 ± 1 kcal/mol

reactant: CS(=O)(=O)C(O)C(=[O:1])[CH2:2]S
product: CS(=O)(=O)C(O)/C([OH:1])=[CH:2]\S
bonds: broken C2–H3; formed O1–H3
reaction energy: 11 ± 1 kcal/mol
barrier: 54 ± 1 kcal/mol

reactant: CS(=O)([CH:1](O)C(=O)CS)=[O:2]
product: CS(=O)(=[C:1](O)C(=O)CS)[OH:2]
bonds: broken C1–H3; formed O2–H3
reaction energy: 40 ± 1 kcal/mol
barrier: 63 ± 1 kcal/mol

reactant: O=S(C(O)[C:1](CS)=[O:2])([CH3:3])=[O:4]
product: O=S1(=[CH2:3])C(O)[C:1](CS)([OH:2])[O:4]1
bonds: broken C3–H5; formed C1–O4, O2–H5
reaction energy: 53 ± 1 kcal/mol
barrier: 65 ± 1 kcal/mol

reactant: CS(=O)(=O)[CH:1](O)C(CS)=[O:2]
product: CS(=O)(=O)/[C:1](O)=C(/CS)[OH:2]
bonds: broken C1–H3; formed O2–H3
reaction energy: 7 ± 1 kcal/mol
barrier: 68 ± 1 kcal/mol

reactant: O=C(CS)C(O)S(=O)([CH3:1])=[O:2]
product: O=C(CS)C(O)S(=O)(=[CH2:1])[OH:2]
bonds: broken C1–H3; formed O2–H3
reaction energy: 49 ± 1 kcal/mol
barrier: 69 ± 1 kcal/mol


reactant: CC1(Cl)[CH:3]=[C:4]1N.O=C1[CH:1]=N[PH:2]1
product: C[C@@]1(Cl)[CH2:3][C@@:4]1(N)[C@@H:1]1N=[P:2]C1=O
bonds: broken P2–H5; formed C1–C4, H5–C3
reaction energy: -39 ± 1 kcal/mol
barrier: 15 ± 1 kcal/mol

reactant: CC1(Cl)C([NH2:4])=[CH:3]1.O=C1P[N:2]=[CH:1]1
product: C[C@]1(Cl)C(=[NH:4])[C@@H:3]1[C@@H:1]1C(=O)P[NH:2]1
bonds: broken N4–H5; formed C1–C3, N2–H5
reaction energy: -30 ± 1 kcal/mol
barrier: 20 ± 1 kcal/mol

reactant: CC1(Cl)C([NH2:6])=[CH:5]1.N1=[CH:3][C:2](=[O:1])[PH:4]1
product: CC1(Cl)C(=[NH:6])[CH:5]1[C:2]1([OH:1])[CH:3]2N=[PH:4]12
bonds: broken N6–H7; formed O1–H7, C2–C5, C3–P4
reaction energy: -18 ± 1 kcal/mol
barrier: 32 ± 1 kcal/mol

reactant: C1=[N:2]PC1=[O:1].CC1(Cl)[CH:3]=[C:4]1N
product: C[C@@]1(Cl)[C@H:3]2[O:1]C3=C[N:2](P3)[C@@:4]12N
bonds: formed O1–C3, N2–C4
reaction energy: 64 ± 1 kcal/mol
barrier: 78 ± 1 kcal/mol


reactant: CC(/C(C)=C(/P)[NH2:2])=[CH2:1]
product: CC(=C(C)[CH3:1])C(P)=[NH:2]
bonds: broken N2–H3; formed C1–H3
reaction energy: 0 ± 1 kcal/mol
barrier: 29 ± 1 kcal/mol

reactant: CC(/C(C)=C(\N)[PH2:2])=[CH2:1]
product: CC(=C(C)[CH3:1])C(N)=[PH:2]
bonds: broken P2–H3; formed C1–H3
reaction energy: -5 ± 1 kcal/mol
barrier: 50 ± 1 kcal/mol

reactant: CC(/C(C)=[C:2](\N)P)=[CH2:1]
product: CC1=C(C)[C:2](N)(P)[CH2:1]1
bonds: formed C1–C2
reaction energy: 7 ± 1 kcal/mol
barrier: 50 ± 1 kcal/mol

reactant: C=C(C)/[C:1](C)=C(\N)[PH2:2]
product: C=C(C)[CH:1](C)C(N)=[PH:2]
bonds: broken P2–H3; formed C1–H3
reaction energy: -6 ± 1 kcal/mol
barrier: 57 ± 1 kcal/mol

reactant: C=[C:1](/C(C)=C(/P)[NH2:3])[CH3:2]
product: C=[C:1]=C(C)C(P)=[NH:3].[CH4:2]
bonds: broken C1–C2, N3–H4; formed C2–H4
reaction energy: 29 ± 1 kcal/mol
barrier: 81 ± 1 kcal/mol


reactant: C1C[N:2]1[F:1].C[NH:3]OCF
product: C[N:3](OCF)[N:2]1CC1.[FH:1]
bonds: broken F1–N2, N3–H4; formed F1–H4, N2–N3
reaction energy: -34 ± 1 kcal/mol
barrier: 51 ± 2 kcal/mol